Calculated reactions, lowest barriers found (gas phase, no zero-point energy; ±3 kJ/mol)

{"reactant": "C=C1[C@H](C)[Si@@]1(C)C(N)=O", "reactions_kj_mol": [{"product": "C=C1[C@H](C)[Si@@]1(C)C(=N)O", "barrier": 186, "reaction_energy": 45, "type": "[1,3] hydrogen shift"}, {"product": "C=CC(=C)/[Si](C)=C(/N)O", "barrier": 211, "reaction_energy": 88}]}